Calculated reaction path (gas phase, no zero-point energy; machine-learned potential, ±0.6 kcal/mol)

C=C(C)/C(=C/Cl)CS → C=S.CC(C)=C=CCl

Reactant (Å):
C 2.0 0.3 -0.0
C 0.8 -0.3 0.2
C 0.6 -1.8 0.2
C -0.4 0.5 0.3
C -0.4 1.6 1.2
Cl -1.8 2.6 1.4
C -1.6 0.1 -0.5
S -1.4 0.5 -2.3
H 2.9 -0.3 -0.1
H 2.1 1.3 -0.1
H 1.6 -2.3 0.2
H 0.1 -2.1 1.2
H -0.0 -2.2 -0.6
H 0.4 1.8 1.8
H -1.9 -0.9 -0.4
H -2.5 0.7 -0.2
H -0.2 -0.2 -2.4

Transition state (Å), 53.3 kcal/mol above it:
C 1.6 0.2 -0.9
C 0.8 -0.3 0.2
C 0.7 -1.7 0.4
C -0.3 0.5 0.6
C -0.6 1.2 1.7
Cl -2.2 2.0 1.9
C -1.7 0.4 -0.8
S -1.1 0.3 -2.4
H 2.4 -0.4 -1.2
H 1.8 1.3 -0.8
H 1.7 -2.2 0.5
H 0.1 -2.0 1.3
H 0.2 -2.2 -0.5
H 0.0 1.4 2.5
H -2.1 -0.5 -0.4
H -2.1 1.3 -0.5
H 0.8 0.2 -1.8

Product (Å), at +36.4 kcal/mol:
C 1.7 0.4 -0.8
C 0.8 -0.3 0.2
C 0.6 -1.7 0.1
C 0.3 0.5 1.2
C -0.2 1.2 2.1
Cl -1.8 1.9 2.0
C -2.2 0.3 -1.2
S -1.7 -0.1 -2.7
H 2.7 -0.1 -0.8
H 1.8 1.4 -0.7
H 1.5 -2.3 0.2
H -0.0 -2.1 1.0
H 0.1 -2.0 -0.8
H 0.2 1.4 3.1
H -2.2 -0.4 -0.4
H -2.5 1.3 -1.0
H 1.2 0.2 -1.8

Changing bonds at start, saddle and product (Å; atoms numbered as listed): C4–C7 1.50, 2.03, 3.44; S8–H17 1.34, 2.04, 3.04; C1–H17 3.29, 1.15, 1.09